Hydrogen shift, calculated (gas phase, electronic energies; closed-shell steps only)

(barrier, reaction energy; kJ/mol)
- NCC1CON=C1F → NCC1=C(F)[N-][OH+]C1: 306 ± 2, 243 ± 2
- CO[C@]1(N)NCCN[C@H]1C → CO[C@]1(N)N[CH-]C[NH2+][C@H]1C: 324 ± 3, 284 ± 3
- CC1(C)CC=NO1 → CC1(C)C=C[N-][OH+]1: 301 ± 2, 236 ± 2
- CC1=C(CO)CCO1 → CC1=C(CO)[CH-]C[OH+]1: 364 ± 1, 331 ± 1
- C=C1CONSC(=C)N1C → C=C1[CH-]ONSC(=C)[NH+]1C: 325 ± 3, 291 ± 3
- CCC1=C(C)C(F)CS1 → CCC1=C(C)[C-](F)C[SH+]1: 284 ± 3, 265 ± 3
- C1CC2=C(N1)OCN2 → [CH-]1[NH+]=C2CCNC2O1: 289 ± 2, 97 ± 2
- C=C1[SiH2]COC1F → C=C1[SiH-]C[OH+]C1F: 320 ± 2, 304 ± 2
- NPc1cccnc1Cl → N/P=C1/CC=CN=C1Cl: 256 ± 3, 98 ± 3
- OC1=CCCNC1O → OC1=C[CH-]C[NH2+]C1O: 305 ± 2, 226 ± 2
- FC1=C(Br)OCCCN1 → FC1=[NH+][CH-]CCOC1Br: 232 ± 3, 98 ± 3
- C=C1OCC(=O)C1S → C=C1[OH+]CC([O-])=C1S: 291 ± 2, 215 ± 2